Isomers, calculated energies in kJ/mol (gas phase, electronic energies; best shapes found; ±1.7 kJ/mol)

C[C@]12C[C@@H]3C=C[C@H]1[C@H]2C=C3 < C=C(C)C1=CC=CC=CC1 < C=C(C)C1C=CC=CC=C1 < C=C(C)[C@H]1[C@H]2C=C[C@@H]3[C@H]2[C@@H]31
0, 30, 58, 155